Isomers, calculated energies in kJ/mol (electronic energies, gas phase; best shapes found; machine-learned potential, ±3 kJ/mol)

BOC(C)C(C)=O < C[BH2-]/[O+]=C/C(C)=O < C=C1OC1[OH+][BH2-]C
0, 170, 324

---

CC(C)C1(N)C=NO1 < C[C@@H]1C[C@]1(N)/C=N/O < CC(C)C(=N)CN=O < C[C@@H]1C[C@]1(N)/C=[NH+]/[O-] < C[C@@H]1C[C@]1(N)CN=O
0, 15, 30, 56, 78

---

C/C=[NH+]/[BH2-]C(C)=O < CC1OC2(C)[BH2-][NH+]12 < C[C@@H]1[OH+][C@@]2(C)[BH2-]N12
0, 134, 310

---

C=C(C(=O)S)C(C)C(C)=O < C=C/C(C)=C(\C)OC(=O)S < C=C(OC(=O)S)/C(C)=C\C < C=C1[C@@H](C)[C@@]1(C)OC(=O)S < CC1=C(COC(=O)S)C1C
0, 30, 44, 117, 166

---

C=C1CC(C)(O)N(O)C1=O < C=C(O)CC(=C)C(=O)NO < C=C(O)CC1CN(O)C1=O < O=C(NO)[C@@]12CC[C@]1(O)C2
0, 81, 115, 141

---

CC#C/C(C=S)=N\C=O < CC(=O)C1=C2N=CSC21 < CC1=C=C(C=S)N=CO1
0, 41, 68